Computed reactions, easiest found (electronic energies, gas phase; relative to separate molecules; products apart, ions in contact; machine-learned potential)

reaction, barrier, reaction energy (kJ/mol)
C=NC(C)=C=S.O=C1NC1(F)Cl >> CC1=NCO[C@]2(N[C@]2(F)Cl)C1=S  91 ± 4  -191 ± 4
C=NC(C)=C=S.O=C1NC1(F)Cl >> C/C(C=S)=N/CN1C(=O)C1(F)Cl  147 ± 4  -104 ± 4
C=NC(C)=C=S.O=C1NC1(F)Cl >> C=N/C(C)=C/[S-].O=C=[N+]=C(F)Cl  155 ± 10  -27 ± 9
N[C@@]12ON[C@@H](S1)S2 >> NC(=S)ONC=S  31 ± 2  -109 ± 2
N#CCC#[N+]CO >> N#CC=C=NC[OH2+]  185 ± 2  +133 ± 2
N#CCC#[N+]CO >> [NH+]#CC=C=NCO  302 ± 3  0 ± 2
N#CCC#[N+]CO >> N#CCC#[N+]C=O.[H][H]  400 ± 2  +156 ± 2
N#CCC#[N+]CO >> C=C=[N+]=C.N#CO  402 ± 2  +106 ± 2
C=C(C)N(O)C(C)(C)[SiH3] >> C=C(C)N=C(C)C.O[SiH3]  119 ± 3  -231 ± 3
C=C(C)N(O)C(C)(C)[SiH3] >> C/C(CO)=N\C(C)(C)[SiH3]  199 ± 3  -163 ± 3
C=C(C)N(O)C(C)(C)[SiH3] >> CC(C)=NO.CC(C)=[SiH2]  214 ± 3  +76 ± 3